Isomers by computed energy, kcal/mol (electronic energies, gas phase; best shapes found; from a machine-learned potential, ±0.6 kcal/mol)

| isomer | energy |
|---|---|
| COC(=O)/C=N/CCC(=O)O | 0 |
| COC(=O)C1NCC=C(O)O1 | 16 |
| COC(O)=C=NCCC(=O)O | 43 |
| COC1=C=NCCC(O)(O)O1 | 64 |

| isomer | energy |
|---|---|
| CC1CCC(=[OH+])C1 | 0 |
| C1C[C@@H]2C[C@H]1C[OH+]2 | 10 |
| C[C+]1CCC(O)C1 | 18 |
| C=C(C)CCC=[OH+] | 25 |
| C[C@@H]1CC[C@@H]2[OH+][C@H]12 | 25 |
| C[C@@H]1C[CH+][C@H](O)C1 | 45 |

| isomer | energy |
|---|---|
| O=C1N[C@@H]2C[C@H]1C=CO2 | 0 |
| NC(=O)C1C=COC=C1 | 10 |
| N=C1O[C@@H]2C[C@H]1C=CO2 | 17 |
| N=C(O)C1C=COC=C1 | 22 |
| NC(O)=C1C=COC=C1 | 26 |

| isomer | energy |
|---|---|
| CC(C)([SiH2]O)C1=NC1 | 0 |
| CC(C)=C1CN(O)[SiH2]1 | 44 |
| CC1(C)[SiH2]C1CN=O | 73 |
| CC1(C)[SiH2]C12CN2O | 83 |

| isomer | energy |
|---|---|
| NC1=C(Cl)CS[SiH2]S1 | 0 |
| N=C([SiH2]S)C1(Cl)CS1 | 34 |
| NC1(C(=S)CCl)[SiH2]S1 | 41 |
| N[C@@]1([C@@]2(Cl)CS2)[SiH2]S1 | 42 |
| N/C(=[SiH]/S)C1(Cl)CS1 | 52 |

| isomer | energy |
|---|---|
| C=CC(C)(CC)CCl | 0 |
| C[C@@H]1CC[C@]1(C)CCl | 1 |
| CC[C@@]1(C)[C@@H](C)[C@@H]1Cl | 5 |

| isomer | energy |
|---|---|
| C=NCS(C)(=O)=O | 0 |
| C=[NH+]C=S(C)(=O)[O-] | 22 |
| C=[N+](C)S(=C)(=O)[O-] | 32 |
| C=NC=S(C)(=O)O | 40 |
| C=NCS(=C)(=O)O | 48 |
| CS1(=O)(O)C=NC1 | 56 |

| isomer | energy |
|---|---|
| C/C=C(\CC(=O)O)C(O)S | 0 |
| C=C[C@@](C)(C(=O)O)[C@H](O)S | 2 |
| C[C@H]1S[C@@H](O)[C@@]12CC2(O)O | 29 |
| C=C[C@@]1([C@H](O)S)CC1(O)O | 37 |

| isomer | energy |
|---|---|
| C=NCc1ccco1 | 0 |
| C=N/C=C1\C=CCO1 | 9 |
| C=N/C=C1/C=CCO1 | 11 |
| [CH2-]/[NH+]=C\c1ccco1 | 22 |
| C1=CC2(C=NC2)OC1 | 23 |
| C=NC=C=C/C=C\O | 34 |
| C1=C[C@@]23CN2C[C@@H]1O3 | 50 |

| isomer | energy |
|---|---|
| CC#C/C=N\CC(C)=O | 0 |
| C=NC(C#CC)CC=O | 10 |
| CC#C/C=N\C=C\CO | 14 |
| CC#C/C=N\CC1CO1 | 28 |
| CC=C=C/N=C/C1CO1 | 28 |
| C=NC=C=C(C)C1CO1 | 31 |
| C=C=C=CNCC1CO1 | 42 |